Computed reactant, transition state and product (gas phase, no zero-point energy; ±0.03 eV)

C=C=CCN(CS)C(C)C → C=C=CC[NH+](C[S-])C(C)C ([1,3] hydrogen shift)

Reactant (Å):
C -0.46 3.21 -2.49
C -0.94 2.31 -1.68
C -1.39 1.38 -0.88
C -0.70 0.06 -0.70
N -0.26 -0.15 0.68
C -1.38 -0.55 1.52
S -1.09 -0.27 3.29
C 0.90 -1.03 0.81
C 2.17 -0.30 0.40
C 0.77 -2.36 0.07
H -0.77 3.25 -3.53
H 0.24 3.96 -2.14
H -2.30 1.58 -0.32
H 0.17 0.04 -1.34
H -1.36 -0.75 -1.04
H -2.26 0.00 1.22
H -1.62 -1.62 1.45
H -0.89 1.05 3.17
H 0.98 -1.24 1.88
H 2.16 -0.05 -0.66
H 3.04 -0.92 0.59
H 2.27 0.63 0.96
H -0.16 -2.88 0.32
H 0.80 -2.22 -1.01
H 1.59 -3.02 0.34

Transition state (Å), 1.11 eV above it:
C -0.74 3.58 -1.98
C -1.08 2.53 -1.27
C -1.41 1.47 -0.58
C -0.63 0.19 -0.66
N -0.26 -0.28 0.68
C -1.43 -0.79 1.49
S -1.22 0.26 2.95
C 0.91 -1.19 0.74
C 2.19 -0.42 0.48
C 0.77 -2.39 -0.18
H -1.14 3.74 -2.97
H -0.06 4.32 -1.58
H -2.26 1.52 0.09
H 0.27 0.36 -1.24
H -1.22 -0.58 -1.17
H -2.35 -0.61 0.94
H -1.33 -1.86 1.68
H -0.21 0.57 1.69
H 0.92 -1.53 1.78
H 2.24 -0.06 -0.55
H 3.04 -1.07 0.65
H 2.26 0.44 1.15
H -0.17 -2.92 -0.02
H 0.81 -2.09 -1.23
H 1.58 -3.09 -0.01

Product (Å), at +0.61 eV:
C -0.65 3.34 -2.27
C -1.07 2.35 -1.53
C -1.49 1.34 -0.81
C -0.70 0.07 -0.69
N -0.31 -0.18 0.72
C -1.46 -0.69 1.62
S -1.10 -0.24 3.29
C 0.91 -1.06 0.88
C 2.16 -0.25 0.63
C 0.83 -2.29 0.00
H -0.92 3.41 -3.31
H -0.04 4.13 -1.84
H -2.43 1.42 -0.28
H 0.19 0.14 -1.30
H -1.28 -0.79 -1.02
H -2.35 -0.21 1.21
H -1.52 -1.76 1.42
H -0.08 0.70 1.19
H 0.86 -1.33 1.94
H 2.22 0.12 -0.40
H 3.04 -0.87 0.80
H 2.22 0.60 1.31
H -0.11 -2.83 0.13
H 0.96 -2.06 -1.05
H 1.63 -2.97 0.29

Bond lengths, start to saddle to product (Å; atoms in order): S7–H18 1.34, 1.64, 2.51; N5–H18 2.84, 1.33, 1.03